Isomers by computed energy, kcal/mol (electronic energies, gas phase; best shapes found; ±0.6 kcal/mol)

NC(S)N1CCCC1=O  0.0
[NH3+]C([S-])N1CCCC1=O  13.4
NC(S)NCCC=C=O  38.4

---

F[C@@H]1C[C@H](Br)N=CO1  0.0
F[C@@H]1CC=N[C@H](Br)O1  6.2
O=CCC(Br)/N=C\F  10.7
O/C=N\C(Br)/C=C/F  16.3
O/C=N\C(Br)/C=C\F  16.6